Isomers, calculated energies in eV (gas phase, electronic energies; best shapes found; from a machine-learned potential, ±0.018 eV)

isomer,energy
C/C=C\C=N\O,0.00
C/C=C\CN=O,0.87
C=CC1CN1O,1.20

isomer,energy
C=C(Cl)C(O)Br,0.00
O/C=C(/Cl)CBr,0.03
C[C@@]1(Cl)O[C@@H]1Br,0.50
O[C@@H]1C[C@@]1(Cl)Br,0.69